Addition, calculated (gas phase, no zero-point energy; relative to the pair in contact; from a machine-learned potential)

(reaction energy, barrier; kcal/mol)
C=[N+]([O-])[O-].O=C1C=C(Br)C(=O)O1>>O=C1C=C(Br)C([O-])(C[N+](=O)[O-])O1  -10.8 ± 0.9  3.5 ± 0.8
C=[N+]([O-])[O-].O=C1C=C(Br)C(=O)O1>>C=[N+]([O-])OC1C(=O)OC([O-])=C1Br  +3.3 ± 0.8  6.4 ± 0.8
O.[CH2-]C#CF>>C=[C-]C(O)F  -13.5 ± 0.4  19.2 ± 0.3
C=C1C=CC=[S+]1.C=O>>CO/C=C1/C=CC=[S+]1  -21.0 ± 0.6  48.9 ± 0.6